Calculated relative energies of isomers, kcal/mol (electronic energies, gas phase; best shapes found; from a machine-learned potential, ±0.6 kcal/mol)

CC(=O)/N=C(\CN)SN  0.0
C/C(O)=N/C(C=N)SN  7.5
CC(=O)NC1(SN)CN1  12.9
C=C(O)/N=C(\CN)SN  16.7
C/C([O-])=N/C(CN)=[SH]#[NH+]  47.3

C[C@H]1C[C@]12C=CC=[S+]2  0.0
c1cc2[s+](c1)CCC2  0.3
C=C1C=CC=[S+]C1C  1.1
CCCC1=C2C=C[S+]21  63.0

CCC(COC)C(N)=O  0.0
CCC(N)C(=O)COC  21.8
CCC(N)(C=O)COC  22.1
CCC(O)(C=N)COC  24.1
CC/C(=C\OC)C(N)O  27.5
C/C=C(\COC)C(N)O  29.2
CC[C@]1(COC)O[C@H]1N  38.4
CCC(O)([C]N)COC  56.5

C=CC(C)CNC(C)=O  0.0
CC(=O)N1C[C@H](C)[C@H]1C  4.7
C=CC(C)C/N=C(/C)O  15.2

CC/C=C/C(=O)CN  0.0
C/C=C/C=C(\O)CN  4.8
CC/C=C/C(O)=C/N  4.8
NC/C(O)=C/C1CC1  16.6
CCC=C=C(O)CN  25.9
CCC1C=C([O-])C[NH2+]1  28.3

CC(=N)C(NC=S)=C(F)F  0.0
C=C(N)C(NC=S)=C(F)F  6.2
C=C1NSCNC1=C(F)F  19.3
C=NC(C(=C)NS)=C(F)F  34.7
CC12NSCN1C2=C(F)F  36.0

CCC(=O)[C@H](C)[C@H](C)NC  0.0
CCC(/C=C(/C)NC)OC  20.0
CC/C(=C/C(C)NC)OC  25.6

F[C@H]1CCCC[C@@H]1F  0.0
FC(F)C1CCCC1  0.9
FCC1(F)CCCC1  6.0
F/C=C/CCCCF  27.0

N=C(CF)C(N)SF  0.0
N=CC(N)(CF)SF  2.8
N[C@H]1N[C@]1(CF)SF  16.6
N=C[NH2+][C-](CF)SF  30.6

NC(=O)[C@H]1CC[C@@H](B(O)O)C1  0.0
NC(=O)OB(O)C1CCCC1  0.5
N=C(O)[C@H]1CC[C@@H](B(O)O)C1  15.3